Loss of ethanol: 4 computed examples (electronic energies, gas phase; products apart; closed-shell steps only; from a machine-learned potential, ±0.6 kcal/mol)

(barrier, reaction energy; kcal/mol)
CCO[C@@H]1N=N[C@@H](CC)CO1 → CCC1=NN=COC1.CCO: 56.0, 3.9
CCO/C(N)=C(\C)Cl → CC(Cl)=C=N.CCO: 61.4, 31.4
CCON(C)OCNC → C=NOCNC.CCO: 52.7, -18.4
CCOC/C=C/C(C)Br → C=C=CC(C)Br.CCO: 77.7, 27.0